Hydrogen shift: 12 computed examples (electronic energies, gas phase; closed-shell steps only; from a machine-learned potential)

(barrier; kJ/mol)
NC1C[O+]=C(C#CCl)C[Si-]1Cl → NC1=[Si](Cl)CC(C#CCl)OC1: 166 ± 3
COc1ccc(/C=C/CS)cc1 → COC1=CC/C(=C/C=C/S)C=C1: 413 ± 4
C=Cc1cccc(CCl)c1 → C=CC1=CC=C/C(=C\Cl)C1: 367 ± 3
C[C@@H]1CN[C@H](CCO)C1 → C[C-]1C[NH2+]C(CCO)C1: 340 ± 3
C=Cc1cccc(O)c1 → C=CC1=CC(=O)CC=C1: 303 ± 2
CC(=O)Cc1cccc(/C=C/OC(F)(F)F)c1 → CC(=O)/C=C1/C=CC=C(/C=C/OC(F)(F)F)C1: 383 ± 5
CSC[Si]1(C)CCN1 → CSC[Si]1(C)[CH-]C[NH2+]1: 319 ± 2
Nc1cccc(/C=C\C(F)(F)F)c1 → N=C1C=CC=C(/C=C\C(F)(F)F)C1: 333 ± 4
C=C1CC(=C=S)N(C)C1C → C=C1C=C([C-]=S)[NH+](C)C1C: 292 ± 3
CC1=C=NC(Cl)C1=O → CC1C#[N+]C(Cl)=C1[O-]: 248 ± 9
CN1CC=NNC1=C=C=S → C[NH+]1CC=NN=C1C#C[S-]: 360 ± 3
C=C1[SiH2]CC=C1O → C=C1[SiH-]CCC1=[OH+]: 289 ± 2